Computed reactions, easiest found (electronic energies, gas phase; reactants and products apart; closed-shell steps only)

reactant: FC1=NCNO1.O=C=C(S)NO
product: O=C1S[C@]1(NO)[C@@]1(F)NCNO1
reaction energy: -101 ± 4 kJ/mol
barrier: 58 ± 4 kJ/mol

reactant: FC1=NCNO1.O=C=C(S)NO
product: O=C(C(=S)NO)C1(F)NCNO1
reaction energy: -171 ± 4 kJ/mol
barrier: 68 ± 4 kJ/mol

reactant: FC1=NCNO1.O=C=C(S)NO
product: O=C(/C(S)=N\O)C1(F)NCNO1
reaction energy: -134 ± 4 kJ/mol
barrier: 112 ± 4 kJ/mol

reactant: FC1=NCNO1.O=C=C(S)NO
product: O=C(C(S)NO)N1CN=C(F)O1
reaction energy: -163 ± 4 kJ/mol
barrier: 150 ± 4 kJ/mol

reactant: FC1=NCNO1.O=C=C(S)NO
product: ON/C(S)=C/OC1(F)N=CNO1
reaction energy: -100 ± 4 kJ/mol
barrier: 152 ± 4 kJ/mol

reactant: C=C=C(COC=C)NC
product: C=C(CC=O)C(=C)NC
reaction energy: -141 ± 3 kJ/mol
barrier: 136 ± 3 kJ/mol

reactant: C=C=C(COC=C)NC
product: C=C=O.C=CC(=C)NC
reaction energy: -46 ± 3 kJ/mol
barrier: 217 ± 3 kJ/mol

reactant: C=C=C(COC=C)NC
product: CNC1=CCC=COC1
reaction energy: -122 ± 3 kJ/mol
barrier: 437 ± 3 kJ/mol

reactant: CC(C)(C)NC#CCl
product: C=C(C)C.N=C=CCl
reaction energy: +25 ± 2 kJ/mol
barrier: 200 ± 2 kJ/mol

reactant: CC(C)(C)NC#CCl
product: CC(C)(C)N=C=CCl
reaction energy: -73 ± 2 kJ/mol
barrier: 317 ± 2 kJ/mol

reactant: ClC1=C2CN2C1
product: C=C(Cl)C1=NC1
reaction energy: -217 ± 2 kJ/mol
barrier: 74 ± 2 kJ/mol

reactant: CC/N=C(\Cl)B(C)CC
product: CC/[NH+]=C(\Cl)[B-]1(C)CC1
reaction energy: +88 ± 3 kJ/mol
barrier: 240 ± 3 kJ/mol

reactant: CNC(=S)C(C)(O)CBr
product: C/N=C(/S)C(C)(O)CBr
reaction energy: +99 ± 3 kJ/mol
barrier: 190 ± 3 kJ/mol

reactant: CNC(=S)C(C)(O)CBr
product: CN[C@]1(S)O[C@@]1(C)CBr
reaction energy: +144 ± 3 kJ/mol
barrier: 200 ± 3 kJ/mol

reactant: CNC(=S)C(C)(O)CBr
product: CBr.CNC(=S)C(C)=O
reaction energy: +58 ± 3 kJ/mol
barrier: 371 ± 3 kJ/mol